Calculated reactions, lowest barriers found (electronic energies, gas phase; reactants and products apart; closed-shell steps only; machine-learned potential)

# BO.Clc1ccc(-c2ccco2)cc1

| product | barrier (kcal/mol) | reaction energy (kcal/mol) | kind |
|---|---|---|---|
| OBC1C=CO/C1=C1\C=CC(Cl)=CC1 | 39.2 ± 1.0 | 13.4 ± 1.0 | addition |
| OB[C@]1(c2ccco2)C=C[C@@H](Cl)C=C1 | 48.5 ± 1.0 | 4.4 ± 1.0 | addition |
| BOC1(c2ccco2)C=CC(Cl)=CC1 | 64.4 ± 1.1 | 25.0 ± 1.0 | addition |
| BO[C@@H]1C=C(Cl)C=C[C@H]1c1ccco1 | 70.1 ± 1.0 | 23.2 ± 1.0 | addition |

# C=C(C)c1ccco1.CBC

| product | barrier (kcal/mol) | reaction energy (kcal/mol) | kind |
|---|---|---|---|
| CB(C)CC(C)c1ccco1 | 3.6 ± 0.8 | -29.7 ± 0.8 | addition |
| CB(C)C(C)(C)c1ccco1 | 7.8 ± 0.8 | -28.7 ± 0.8 | addition |
| C=C(C)[C@@H]1OC=C[C@H]1B(C)C | 18.0 ± 0.8 | -9.9 ± 0.8 | addition |
| C=C(C)[C@@H]1C=C[C@@H](B(C)C)O1 | 28.8 ± 0.8 | -7.2 ± 0.8 | addition |
| CB(C)C1C=COC1=C(C)C | 49.4 ± 0.8 | -16.4 ± 0.8 | addition |

# C#[N+][O-].CC(=O)Oc1ccco1

| product | barrier (kcal/mol) | reaction energy (kcal/mol) | kind |
|---|---|---|---|
| CC(=O)O[C@@]12C=NO[C@@H]1C=CO2 | 18.4 ± 0.8 | -34.1 ± 0.8 | [3+2] cycloaddition |
| CC1(Oc2ccco2)OC=NO1 | 21.7 ± 0.8 | -27.6 ± 0.8 | [3+2] cycloaddition |
| CC(=O)Oc1cc(/C=N\O)co1 | 23.5 ± 0.9 | -37.8 ± 0.9 | addition |
| CC(=O)O/N=C\Oc1ccco1 | 40.4 ± 0.8 | -24.3 ± 0.8 |  |
| C#[N+]O/C=C\C=C(/[O-])OC(C)=O | 73.5 ± 2.2 | 56.5 ± 0.8 |  |
| C#N.CC(=O)OC(=O)/C=C\C=O | 76.1 ± 0.8 | -50.9 ± 0.8 |  |

# C[C@@H]1[C@H]2CS[C@]1(C)C2=O

| product | barrier (kcal/mol) | reaction energy (kcal/mol) | kind |
|---|---|---|---|
| C/C=C/CSC(C)=C=O | 35.9 ± 0.6 | 13.9 ± 0.7 |  |
| C/C=C(\C)SCC=C=O | 39.7 ± 0.6 | 15.1 ± 0.7 |  |

# NC1C=CON1.O/C=N/CO

| product | barrier (kcal/mol) | reaction energy (kcal/mol) | kind |
|---|---|---|---|
| N[C@@H]1C[C@@H]([C@H](O)/N=C/O)ON1 | 36.0 ± 0.8 | -29.4 ± 0.8 | addition |
| N[C@@H]1C[C@@H]([C@@H](O)/N=C/O)ON1 | 36.7 ± 0.8 | -28.6 ± 0.8 | addition |
| OCN[C@@H](O)N[C@H]1C=CON1 | 41.4 ± 0.8 | -10.8 ± 0.8 | addition |
| N[C@@H]1NOC[C@H]1O/C=N/CO | 55.2 ± 0.8 | -12.5 ± 0.8 | addition |

# NCOC(=O)O

| product | barrier (kcal/mol) | reaction energy (kcal/mol) | kind |
|---|---|---|---|
| C=N.O=C(O)O | 25.6 ± 0.4 | 19.9 ± 0.4 |  |
| NCO.O=C=O | 44.4 ± 0.4 | 2.1 ± 0.4 | loss of carbon dioxide |
| OC1(O)NCO1 | 69.8 ± 0.4 | 31.8 ± 0.4 |  |
| O.O=C1NCO1 | 72.6 ± 0.4 | 27.1 ± 0.4 | loss of water |

# CO.NCC=O

| product | barrier (kcal/mol) | reaction energy (kcal/mol) | kind |
|---|---|---|---|
| COC(O)CN | 30.8 ± 0.4 | -17.7 ± 0.4 |  |
| CN.COC=O | 65.7 ± 0.4 | -11.9 ± 0.4 |  |

# FB(F)F.O=CBr

| product | barrier (kcal/mol) | reaction energy (kcal/mol) | kind |
|---|---|---|---|
| FB(F)OC(F)Br | 27.6 ± 0.5 | 3.8 ± 0.5 |  |
| FB(F)Br.O=CF | 29.0 ± 0.5 | 15.3 ± 0.5 |  |

# Cl.c1coc(-c2ccncc2)c1

| product | barrier (kcal/mol) | reaction energy (kcal/mol) | kind |
|---|---|---|---|
| ClC1C=C(c2ccncc2)OC1 | 33.3 ± 0.9 | -0.3 ± 0.8 | addition |
| ClC1CC=C(c2ccncc2)O1 | 38.7 ± 0.8 | -1.8 ± 0.8 | addition |
| Cl[C@@H]1C=CO[C@H]1c1ccncc1 | 40.4 ± 0.8 | 3.8 ± 0.8 | addition |
| ClC1(c2ccco2)C=CN=CC1 | 46.3 ± 0.9 | 19.1 ± 0.8 | addition |
| ClC1CN=CC=C1c1ccco1 | 53.8 ± 0.9 | 12.7 ± 0.8 | addition |

# CSN=C=C=S

| product | barrier (kcal/mol) | reaction energy (kcal/mol) | kind |
|---|---|---|---|
| C=S.N#CC=S | 25.5 ± 2.1 | -7.5 ± 2.0 |  |
| CC(=C=S)N=S | 53.6 ± 2.0 | -5.4 ± 2.0 | [1,3] shift of a group |

# C=N[C@@H](OCC)[C@H](C)NC

| product | barrier (kcal/mol) | reaction energy (kcal/mol) | kind |
|---|---|---|---|
| C/N=C/C(C)NC.CC=O | 43.6 ± 0.7 | 5.1 ± 0.7 | loss of acetaldehyde |
| C=CNC.CCO/C=N/C | 58.0 ± 0.7 | 10.0 ± 0.7 |  |
| C=CC(N=C)OCC.CN | 73.1 ± 0.7 | 22.4 ± 0.7 | loss of methylamine |

# COC1(N)[C@@H](C)CC[C@@H]1C

| product | barrier (kcal/mol) | reaction energy (kcal/mol) | kind |
|---|---|---|---|
| CO.C[C@H]1CC[C@H](C)C1=N | 57.7 ± 0.7 | 13.0 ± 0.7 | loss of methanol |